Computed activation energies (gas phase, no zero-point energy; closed-shell steps only)

reactant: N=CS[CH:2]([CH3:1])[Br:3]
product: N=CS[CH:2]=[CH2:1].[BrH:3]
bonds: broken C1–H4, C2–Br3; formed Br3–H4
barrier: 197 ± 2 kJ/mol

reactant: Br[CH:2]([CH3:1])[S:3]C=[NH:4]
product: Br[CH:2]=[CH2:1].C(=[S:3])[NH2:4]
bonds: broken C1–H5, C2–S3; formed N4–H5
barrier: 208 ± 2 kJ/mol

reactant: C[CH:1](Br)[S:2]C=[NH:3]
product: C[CH:1](Br)[NH:3]C=[S:2]
bonds: broken C1–S2; formed C1–N3
barrier: 260 ± 2 kJ/mol

reactant: CC(Br)[S:1][CH:2]=[NH:3]
product: CC(Br)[SH:1].[CH:2]#[N:3]
bonds: broken S1–C2, N3–H4; formed S1–H4
barrier: 263 ± 2 kJ/mol

reactant: CC(Br)[S:1][CH:2]=N
product: CC(Br)[SH:1].[NH+]#[C-:2]
bonds: broken S1–C2, C2–H3; formed S1–H3
barrier: 271 ± 2 kJ/mol


reactant: CC[CH2:1][CH:2]([Si](C)(C)C)[CH3:3]
product: CC/[CH:1]=[CH:2]/[Si](C)(C)C.[CH4:3]
bonds: broken C1–H4, C2–C3; formed C3–H4
barrier: 375 ± 9 kJ/mol

reactant: CC[CH2:1][CH:2]([Si](C)(C)C)[CH3:3]
product: CC[CH3:1].C[Si](C)(C)[CH:2]=[CH2:3]
bonds: broken C1–C2, C3–H4; formed C1–H4
barrier: 469 ± 3 kJ/mol

reactant: CC([Si](C)(C)C)[CH2:3][CH2:2][CH3:1]
product: CC([Si](C)(C)C)[CH3:3].[CH2:1]=[CH2:2]
bonds: broken C1–H4, C2–C3; formed C3–H4
barrier: 473 ± 3 kJ/mol


reactant: CC[C@H]([Si@@](F)(Br)O[C:2]#[N:3])[OH:1]
product: CC[C@@H]1[Si@@](F)(Br)O[C:2](=[NH:3])[O:1]1
bonds: broken O1–H4; formed O1–C2, N3–H4
barrier: 225 ± 3 kJ/mol

reactant: CC[C@@H:1](O)[Si@@:2](F)(Br)[O:3]C#[N:4]
product: C(=[O:3])=[NH:4].CC/[C:1](O)=[Si:2](/F)Br
bonds: broken C1–H5, Si2–O3; formed N4–H5
barrier: 321 ± 3 kJ/mol

reactant: O[C@H](C[CH3:1])[Si@@](F)(Br)O[C:2]#[N:3]
product: O[C@@H]1C[CH2:1][C:2](=[NH:3])O[Si@]1(F)Br
bonds: broken C1–H4; formed C1–C2, N3–H4
barrier: 379 ± 9 kJ/mol